Calculated reactions, lowest barriers found (gas phase, no zero-point energy; reactants and products apart; closed-shell steps only)

product, barrier, reaction energy (eV)

Start: C=C(CN)C1=[S+][BH-]1CC
C=C(CN)C1=[B-](CC)[SH+]1	2.19 ± 0.09	+0.50 ± 0.03  ([1,3] hydrogen shift)
CC1(CN)CCBC1=S	2.50 ± 0.09	-0.29 ± 0.03
CCB1S/C1=C(/C)CN	2.61 ± 0.03	-0.75 ± 0.03  ([1,4] hydrogen shift)
CC[BH-]1[S+]=C1/C(C)=C\N	3.36 ± 0.03	-0.65 ± 0.03  ([1,3] hydrogen shift)
Start: C[SiH2]C1[NH+]=CO[BH-]1C
C[SiH2]C1NCOB1C	1.82 ± 0.02	-0.68 ± 0.02  (hydrogen shift)
C[SiH2]CB(C)OC=N	1.96 ± 0.02	-0.81 ± 0.02
C.C[SiH2]C1BOC=N1	2.75 ± 0.02	-0.02 ± 0.02  (loss of methane)
CB[C@H]1NCO[Si@H]1C	2.88 ± 0.03	-0.17 ± 0.02
CBO/C=N\C[SiH2]C	3.04 ± 0.02	+0.05 ± 0.02
Start: COCC=C=CCC(C)=O
C=C/C=C\CC(C)=O.C=O	1.97 ± 0.02	-0.21 ± 0.02  (loss of formaldehyde)
C=C/C=C/CC(C)=O.C=O	2.03 ± 0.02	-0.24 ± 0.02  (loss of formaldehyde)
C=C(O)CC=C=CCOC	3.00 ± 0.02	+0.49 ± 0.02  ([1,3] hydrogen shift)
C=C=C=CCC(C)=O.CO	3.09 ± 0.02	+1.00 ± 0.02  (loss of methanol)
COCCc1ccc(C)o1	3.26 ± 0.02	-1.38 ± 0.02
Start: C/[N+](=C\S)[B-](F)(F)F
CN(B(F)F)C(F)S	2.12 ± 0.03	+1.06 ± 0.02  ([1,3] shift of a group)
C=[N+](C=S)[B-](F)(F)F.[H][H]	2.61 ± 0.02	+1.89 ± 0.02  (loss of hydrogen)
CF.F[B-](F)=NC=[SH+]	3.89 ± 0.03	+2.22 ± 0.02  (loss of fluoromethane)
Start: C=C/C(=N\C#CC)ON
CC1=C=NC(ON)=CC1	1.62 ± 0.03	+0.70 ± 0.03  (ring closure (ring of 6))
C=CC1(NC#CC)NO1	2.47 ± 0.03	+0.78 ± 0.03
Start: CC1=C[C@]2(C)C[C@H](C1)C[C@H]2O
CC1=C[C@@](C)(C=O)C[C@@H](C)C1	3.60 ± 0.02	+0.20 ± 0.02
Start: CCC[SiH2]C(C)(N)CO
CCC[SiH-]C(C)([NH3+])CO	2.53 ± 0.03	+2.00 ± 0.03  ([1,3] hydrogen shift)
CCC[Si@H](N)[C@@H](C)CO	2.92 ± 0.03	-1.33 ± 0.03
C=C(CO)[SiH2]CCC.N	3.22 ± 0.03	+0.58 ± 0.03  (loss of ammonia)
CCC[SiH2]OCC(C)N	3.24 ± 0.03	-1.18 ± 0.03
CCC[SiH2]/C(C)=C/O.N	3.27 ± 0.03	+0.29 ± 0.03  (loss of ammonia)
C.CCC[SiH2]C(=N)CO	3.56 ± 0.09	+0.56 ± 0.03  (loss of methane)
C=O.CCC[SiH2]C(C)N	4.10 ± 0.03	+0.94 ± 0.03  (loss of formaldehyde)
Start: COC(=O)C=C=Cc1ccc(Cl)cc1
CO/C(O)=C/C#Cc1ccc(Cl)cc1	2.27 ± 0.04	+0.82 ± 0.04  ([1,5] hydrogen shift)
Start: C1C2CP1SS2.N#CC1=CS1
N#C[C-]1C[S+]1C12CP(C1)SS2	1.28 ± 0.09	-0.38 ± 0.03  (addition)
Start: C=C(C)C=C=CNC(C)=O
CC(=O)N/C=C1\C=C(C)C1	1.70 ± 0.03	-0.22 ± 0.03  (ring closure (ring of 4))
CC1=CC2=CNC(C)(C1)O2	2.59 ± 0.03	+1.08 ± 0.03
C=C(C)/C=C\C=N\C(C)=O	2.77 ± 0.03	-0.26 ± 0.03  ([1,3] hydrogen shift)
C=C(C)/C=C1/CN=C(C)O1	3.43 ± 0.03	-0.52 ± 0.03
C.C=C(C)C=C=CN=C=O	3.77 ± 0.03	+0.78 ± 0.03  (loss of methane)
Start: CN(C)C1=NNC1=O
CN(C)C(=C=O)N=N	1.29 ± 0.02	+0.72 ± 0.02  (ring opening)
CN(C)C#N.N=C=O	1.52 ± 0.03	-1.24 ± 0.02  (retro-[2+2] cycloaddition)
CN(C)C1=[NH+]N=C1[O-]	2.05 ± 0.03	+0.91 ± 0.02  ([1,2] hydrogen shift)
CN(C)C1=NN=C1O	3.17 ± 0.03	+1.13 ± 0.03  ([1,3] hydrogen shift)
Start: C[C@H]1[C@@H](S)CP1Cl
CC1=PCC1S.Cl	2.65 ± 0.02	+1.53 ± 0.02  (loss of hydrogen chloride)
C[C@H]1[C@@H](CS)P1Cl	2.68 ± 0.09	+0.23 ± 0.02
CCP(Cl)CC=S	3.01 ± 0.02	+0.04 ± 0.02
CC(C=S)P(C)Cl	3.09 ± 0.02	-0.02 ± 0.02
CC1C=CP1Cl.S	3.13 ± 0.02	+0.96 ± 0.02  (loss of hydrogen sulfide)